Computed reactions and their energies (electronic energies, gas phase; reactants and products apart; closed-shell steps only; from a machine-learned potential)

reaction, reaction energy (kcal/mol)
C/N=C1/C[C@]2(N)S[C@H]12 -> C/N=C1/CC(=[NH2+])C1[S-] | 20.1 ± 0.6
C/N=C1/C[C@]2(N)S[C@H]12 -> C[N-]C1=CSC(=[NH2+])C1 | 7.7 ± 0.6
C/N=C1/C[C@]2(N)S[C@H]12 -> C/N=C1/CC(N)=CS1 | -29.1 ± 0.6
C/N=C1/C[C@]2(N)S[C@H]12 -> C/N=C1/C=C(N)C1S | -6.5 ± 0.6
C/N=C1/C[C@]2(N)S[C@H]12 -> CNC1=CSC(=N)C1 | -27.5 ± 0.6
C/N=C1/C[C@]2(N)S[C@H]12 -> C=NC1=CC(N)(S)C1 | 5.2 ± 0.6
C/N=C1/C[C@]2(N)S[C@H]12 -> C/N=C(/C)C1SC1=N | -4.4 ± 0.6
N#CCC(=N)Cl.OC/C(O)=N\S -> N=C(Cl)CC(=N)N(S)C(=O)CO | -19.2 ± 0.8
N#CCC(=N)Cl.OC/C(O)=N\S -> N#CCC(N)(Cl)N(S)/C(O)=C/O | -4.3 ± 0.8
N#CCC(=N)Cl.OC/C(O)=N\S -> Cl.N#CCC(=N)S/N=C(/O)CO | -10.3 ± 0.8
N#CCC(=N)Cl.OC/C(O)=N\S -> N=C(Cl)CC(=N)S/N=C(/O)CO | -14.9 ± 0.8
N#CCC(=N)Cl.OC/C(O)=N\S -> N=C(Cl)CC(=N)OC/C(O)=N\S | -13.1 ± 0.8
CCCSPC.O=C1BCC=C1 -> CPSC[C@H](C)[C@H]1CBC(=O)C1 | -19.4 ± 0.8
CC/C=C1\OCNCC1CF -> C=NCC(CF)C(=O)CCC | -0.1 ± 0.8
CC/C=C1\OCNCC1CF -> C=NCO/C(=C\CC)CCF | 21.9 ± 0.8
CN(C)[SiH2]N(C)CO -> C=NC.CN(C)[SiH2]O | 1.6 ± 0.6
CN(C)[SiH2]N(C)CO -> C=O.CN[SiH2]N(C)C | 18.1 ± 0.6
CN(C)[SiH2]N(C)CO -> O.[CH2-]/[N+](C)=[SiH]/N(C)C | 46.4 ± 0.6
CN(C)[SiH2]N(C)CO -> CN(C)[SiH2]N(C)C=O.[H][H] | 7.6 ± 0.6
CN(C)[SiH2]N(C)CO -> C=N[SiH2]N(C)C.CO | 27.5 ± 0.6
C[C@H](/C=N/O)[C@H]1S[C@@H]1Cl -> C[C@H](/C=N/O)[C@H](Cl)C=S | 1.4 ± 0.6
C[C@H](/C=N/O)[C@H]1S[C@@H]1Cl -> CC(/C=N/O)/C=C(\S)Cl | 1.9 ± 0.6
C[C@H](/C=N/O)[C@H]1S[C@@H]1Cl -> C[C@H](C#N)[C@H]1S[C@@H]1Cl.O | -30.5 ± 0.6
C[C@H](/C=N/O)[C@H]1S[C@@H]1Cl -> C[C@H](/C=N/O)[C@@H](Cl)C=S | 1.9 ± 0.6
C[C@H](/C=N/O)[C@H]1S[C@@H]1Cl -> C/C(=C/NO)[C@H]1S[C@@H]1Cl | 12.3 ± 0.6
C=C1CC(N)(F)N1CN -> C=C1CC(=N)N1CN.F | 9.0 ± 0.6
C=C1CC(N)(F)N1CN -> C/C(CC(=N)F)=N\CN | -10.8 ± 0.6
C=C1CC(N)(F)N1CN -> C=N.CC1=NC(N)(F)C1 | 19.6 ± 0.6
C=C1CC(N)(F)N1CN -> C=C(F)C/C(N)=N/CN | -8.1 ± 0.6
C=C1CC(N)(F)N1CN -> C=C(C)N(CN)C(=N)F | -8.0 ± 0.6
C/C(=C(\O)C=O)C(C)C(C)C -> CC(C)[C@H](C)[C@@]1(C)C(=O)[C@@H]1O | 30.3 ± 0.5
C/C(=C(\O)C=O)C(C)C(C)C -> CC(C)[C@H](C)[C@]1(C)C(=O)[C@H]1O | 31.8 ± 0.5
C/C(=C(\O)C=O)C(C)C(C)C -> CC(C)[C@H](C)[C@H](C)C(=O)C=O | 0.6 ± 0.5
C/C(=C(\O)C=O)C(C)C(C)C -> C.CC(C)C(C)C(=C=O)C=O | 10.5 ± 0.4
CO[C@H](C)O[C@@H]1S[C@H]1C -> CO[C@@H](C)S[C@@H](C)C=O | -7.4 ± 0.6
CO[C@H](C)O[C@@H]1S[C@H]1C -> COC(C)O/C=C(/C)S | 0.8 ± 0.6
CO[C@H](C)O[C@@H]1S[C@H]1C -> CO[C@H](C)O[C][C@H](C)S | 41.6 ± 0.6
CO[C@H](C)O[C@@H]1S[C@H]1C -> C/C=C(\S)OC(C)OC | 4.3 ± 0.6
CO[C@H](C)O[C@@H]1S[C@H]1C -> C=C[C@@H](S)O[C@@H](C)OC | 6.2 ± 0.6
C[C@H]1CP(C)[C@@H](C)[C@@H]1CCl -> C=C1[C@@H](C)CP(C)[C@H]1C.Cl | 20.8 ± 0.7
C[C@H]1CP(C)[C@@H](C)[C@@H]1CCl -> C=C[C@H](CCl)[C@@H](C)CPC | 26.3 ± 0.7
COC1CCOCC1=O -> C=O.OC1=CCCOC1 | 17.8 ± 0.4
COC1CCOCC1=O -> C=C(O)C(CC=O)OC | 4.9 ± 0.4
COC1CCOCC1=O -> COC1CCOC=C1O | 6.7 ± 0.4
COC1CCOCC1=O -> CO.O=C1C=CCOC1 | 13.0 ± 0.4
COC1CCOCC1=O -> CO/C=C/COCC=O | 22.8 ± 0.4
C/C=C/CC=O.C=C/C=C/F -> C[C@H](/C=C/F)[C@H](C)/C=C/C=O | -24.2 ± 0.8
C/C=C/CC=O.C=C/C=C/F -> C/C=C/C=C\OC(C)/C=C/F | -10.8 ± 0.8
C/C=C/CC=O.C=C/C=C/F -> C=CCC(F)O/C=C\C=C\C | -17.3 ± 0.8